Calculated reactions, lowest barriers found (gas phase, electronic energies; reactants and products apart; closed-shell steps only)

# C=C(C)CCC(=O)O
  CC1(C)CCC(=O)O1   barrier 53.4 ± 0.3 kcal/mol; ΔE -11.8 ± 0.3 kcal/mol
  C=C1CCC(O)(O)C1   barrier 58.5 ± 0.3 kcal/mol; ΔE +10.1 ± 0.3 kcal/mol
  C[C@]12CC[C@](O)(C1)O2   barrier 63.6 ± 0.3 kcal/mol; ΔE +23.1 ± 0.3 kcal/mol
  CC1(O)CCC(=O)C1   barrier 66.5 ± 0.3 kcal/mol; ΔE +0.4 ± 0.3 kcal/mol
  CC1CCC(=O)OC1   barrier 68.4 ± 0.3 kcal/mol; ΔE -3.3 ± 0.3 kcal/mol
  CC1(C)CC=C(O)O1   barrier 71.8 ± 0.3 kcal/mol; ΔE +12.8 ± 0.3 kcal/mol
  CC1=CCC(O)(O)C1   barrier 72.9 ± 0.3 kcal/mol; ΔE +7.3 ± 0.3 kcal/mol
  C=CC.C=CC(=O)O   barrier 73.0 ± 0.3 kcal/mol; ΔE +26.5 ± 0.3 kcal/mol  (loss of propene)
  C=C(C)CC.O=C=O   barrier 78.8 ± 0.3 kcal/mol; ΔE -4.7 ± 0.3 kcal/mol  (loss of carbon dioxide)
  C=C(C)CC=C=O.O   barrier 79.5 ± 0.3 kcal/mol; ΔE +38.1 ± 0.3 kcal/mol  (loss of water)
  C=C1CCC(O)OC1   barrier 82.9 ± 0.3 kcal/mol; ΔE +18.5 ± 0.3 kcal/mol

# BCC1NC1=C
  BC(=C)NC=C   barrier 12.5 ± 0.4 kcal/mol; ΔE -25.0 ± 0.4 kcal/mol
  BNC(=C)C=C   barrier 13.6 ± 0.5 kcal/mol; ΔE -58.9 ± 0.4 kcal/mol
  BCC(=N)C=C   barrier 21.5 ± 0.4 kcal/mol; ΔE -28.2 ± 0.4 kcal/mol
  [BH3-]CC1=[NH+]C1=C   barrier 32.6 ± 0.4 kcal/mol; ΔE +30.0 ± 0.4 kcal/mol  ([1,3] hydrogen shift)

# O=C(O)CCc1ccc(C(F)(F)F)cc1
  O=C1CCC2(C=CC(C(F)(F)F)=CC2)O1   barrier 72.5 ± 1.1 kcal/mol; ΔE +25.3 ± 1.1 kcal/mol
  OC(O)=CCc1ccc(C(F)(F)F)cc1   barrier 75.0 ± 1.1 kcal/mol; ΔE +26.4 ± 1.1 kcal/mol  ([1,3] hydrogen shift)
  O.O=C=CCc1ccc(C(F)(F)F)cc1   barrier 79.9 ± 1.1 kcal/mol; ΔE +39.2 ± 1.1 kcal/mol  (loss of water)
  O=C1CC[C@H]2C=CC(C(F)(F)F)=C[C@@H]2O1   barrier 83.5 ± 1.1 kcal/mol; ΔE +31.5 ± 1.1 kcal/mol

# CSSC1CS1.ClC1=CCN=C1
  CSS[C@H]1CS[C@@H]2CN1C=C2Cl   barrier 46.1 ± 2.2 kcal/mol; ΔE -21.1 ± 0.8 kcal/mol
  CSS[C@]1([C@@H]2CNC=C2Cl)CS1   barrier 50.8 ± 2.2 kcal/mol; ΔE -16.5 ± 0.8 kcal/mol  (addition)

# CC(C)CC1C=C=CCN1
  C#C/C=C/CC(C)C.C=N   barrier 34.0 ± 0.7 kcal/mol; ΔE +10.2 ± 0.7 kcal/mol  (retro-[4+2] cycloaddition)
  C#CCC(CC(C)C)N=C   barrier 49.2 ± 0.7 kcal/mol; ΔE -9.8 ± 0.7 kcal/mol
  C=C=CC/N=C/CC(C)C   barrier 50.9 ± 0.8 kcal/mol; ΔE -12.1 ± 0.7 kcal/mol
  C[C@H]1CC2=C[C@@H](C1)NCC2   barrier 97.3 ± 0.7 kcal/mol; ΔE -7.4 ± 0.7 kcal/mol

# Cl[C@]12OCC[C@H]1CO2
  C1CC2=C(O1)OC2.Cl   barrier 47.4 ± 0.6 kcal/mol; ΔE +51.7 ± 0.6 kcal/mol  (loss of hydrogen chloride)
  C=CCCOC(=O)Cl   barrier 52.8 ± 0.6 kcal/mol; ΔE -12.3 ± 0.6 kcal/mol
  C=O.ClC1=CCCO1   barrier 54.3 ± 0.6 kcal/mol; ΔE +22.2 ± 0.6 kcal/mol  (retro-[2+2] cycloaddition)
  O=C1OCCC1CCl   barrier 63.2 ± 0.6 kcal/mol; ΔE -31.6 ± 0.6 kcal/mol
  O=C1OCC1CCCl   barrier 66.2 ± 0.6 kcal/mol; ΔE -16.1 ± 0.6 kcal/mol
  O=C(Cl)C1CCOC1   barrier 69.8 ± 0.6 kcal/mol; ΔE -17.6 ± 0.6 kcal/mol
  OCC1=C(Cl)OCC1   barrier 103.1 ± 0.6 kcal/mol; ΔE +0.8 ± 0.6 kcal/mol

# C=NCC1(C)SCC1=C
  C=C=C.C=NCC(C)=S   barrier 64.8 ± 0.6 kcal/mol; ΔE +37.0 ± 0.7 kcal/mol  (retro-[2+2] cycloaddition)
  C[C@]12CN=CC[C@@H]1CS2   barrier 77.4 ± 0.6 kcal/mol; ΔE -14.8 ± 0.6 kcal/mol
  C=N[C@H]1[C@@]2(C)CS[C@@]12C   barrier 81.5 ± 2.1 kcal/mol; ΔE +7.3 ± 0.6 kcal/mol

# CSCCC=N.O=C1CC1OP
  CSCCCNPOC1CC1=O   barrier 34.4 ± 0.9 kcal/mol; ΔE -34.4 ± 0.8 kcal/mol  (addition)
  CSCC[C@H](N)PO[C@H]1CC1=O   barrier 35.1 ± 0.8 kcal/mol; ΔE -24.1 ± 0.8 kcal/mol  (addition)